Calculated relative energies of isomers, kcal/mol (gas phase, electronic energies; best shapes found; from a machine-learned potential)

CCSC1=CC(C)CN1 < CCSC(=N)C=C(C)C < C=C(C)CC(=N)SCC < [CH2-]/[NH+]=C(/C=C/C)SCC
0, 1 ± 1, 2 ± 1, 38 ± 1

N=C1NOC=NCC1=O < NC1=NOC=NC12CO2 < N=C1NOC=NC12CO2 < N=C1NOC=[N+]=C1C[O-]
0, 3 ± 1, 15 ± 1, 66 ± 2

CC(O)/C(=C/[SiH3])NC=O < C[C@H]1O[C@H](O)N/C1=C\[SiH3] < CC(O)C(=C/[SiH3])/N=C/O
0, 3 ± 1, 12 ± 1

O=C/C(CPF)=N\O < O/N=C1/CPOC1F < O=C(F)/C(CP)=N\O
0, 1 ± 1, 10 ± 1

C/C(O)=[S+]\Cc1ccccc1 < CC(=O)[SH+]Cc1ccccc1 < CC(=O)SC[C+]1C=CCC=C1
0, 12 ± 1, 16 ± 1

O=CC(O)C/C=C/OC(F)(F)F < FC(F)(F)OC1CCOC=CO1 < C=CC(O/C=C\O)OC(F)(F)F < O[C@H]1C[C@H]2[C@@H](OC(F)(F)F)O[C@H]21
0, 5 ± 1, 15 ± 1, 17 ± 1